Calculated barriers (gas phase, no zero-point energy; ±0.6 kcal/mol)

C=CC[C@@:1]1(C)[C@@H:2]2[C:3](=C)[N:4]12>>C=CC/[C:1](C)=[CH:2]/[N:4]=[C:3]=C
broken C1–N4, C2–C3
barrier 25.5 kcal/mol

C=CC[C@:1]1([CH3:2])[C@H]2C(=[CH2:3])[N:4]21>>C=CC[C:1](C1C([CH3:3])=[N:4]1)=[CH2:2]
broken C1–N4, C2–H5; formed C3–H5
barrier 40.4 kcal/mol